[1,3] hydrogen shift, calculated barrier and reaction energy (gas phase, no zero-point energy; closed-shell steps only; machine-learned potential)

barrier, reaction energy in kcal/mol
NC(=O)N1C(=O)CC(=O)NC1=O>>N=C(O)N1C(=O)CC(=O)NC1=O  50.1 ± 0.8  15.1 ± 0.8
CC(=N)N=C=CN>>CC(=N)/N=C/C=N  52.0 ± 0.5  -16.8 ± 0.5
O=S(=O)(O)OCC(O)CCl>>O=S(=O)([O-])[OH+]CC(O)CCl  41.1 ± 0.7  13.4 ± 0.7
O=C1CC(=O)N(c2ccco2)C(=O)N1>>O=C1CC(O)=NC(=O)N1c1ccco1  47.2 ± 1.0  13.6 ± 1.0
C=CC([O-])(C=C)N(C)C>>C=[C-]C(O)(C=C)N(C)C  38.3 ± 0.6  24.7 ± 0.6
CS(=O)(=O)N1C=CCC1>>C=S(=O)([O-])[NH+]1C=CCC1  59.4 ± 0.6  34.7 ± 0.6